Calculated reactions, lowest barriers found (electronic energies, gas phase; products apart, ions in contact; closed-shell steps only; from a machine-learned potential)

# COC(O)CC(F)(F)F
1. CO.O=CCC(F)(F)F; barrier 1.95 ± 0.03 eV; reaction energy 0.70 ± 0.03 eV  (loss of methanol)
2. CO/C=C/C(F)(F)F.O; barrier 2.83 ± 0.03 eV; reaction energy 0.75 ± 0.03 eV  (loss of water)
3. CO.O/C=C/C(F)(F)F; barrier 2.90 ± 0.03 eV; reaction energy 0.99 ± 0.03 eV  (loss of methanol)
4. CO/C=C\C(F)(F)F.O; barrier 2.92 ± 0.03 eV; reaction energy 0.96 ± 0.03 eV  (loss of water)
5. COC(O)C=C(F)F.F; barrier 3.24 ± 0.03 eV; reaction energy 1.40 ± 0.03 eV  (loss of hydrogen fluoride)
6. CC(F)(F)F.COC=O; barrier 3.39 ± 0.03 eV; reaction energy -0.13 ± 0.03 eV
7. COC(=O)CC(F)(F)F.[H][H]; barrier 3.61 ± 0.03 eV; reaction energy 0.44 ± 0.03 eV  (loss of hydrogen)
8. COC(O)C(F)(F)CF; barrier 4.94 ± 0.03 eV; reaction energy 0.65 ± 0.03 eV

* * *

# O[SiH2]C1=C(O)N(O)C1
1. C=C([SiH2]O)/C(O)=N/O; barrier 0.79 ± 0.02 eV; reaction energy -1.28 ± 0.02 eV  (ring opening)
2. O=C=C(CNO)[SiH2]O; barrier 2.45 ± 0.02 eV; reaction energy -0.82 ± 0.02 eV
3. O[SiH2][C@H]1CN2O[C@]12O; barrier 2.67 ± 0.02 eV; reaction energy -0.08 ± 0.02 eV

* * *

# C=NC(Cl)C(C)(C)N
1. C=NC1[NH2+]C1(C)C.[Cl-]; barrier 1.68 ± 0.02 eV; reaction energy 1.61 ± 0.02 eV  (loss of chloride)
2. CC(C)(N)/C=N/CCl; barrier 2.21 ± 0.02 eV; reaction energy 0.04 ± 0.02 eV  ([1,3] shift of a group)
3. C/N=C/Cl.CC(C)=N; barrier 2.34 ± 0.03 eV; reaction energy 0.78 ± 0.02 eV
4. C=N[C-](Cl)C(C)(C)[NH3+]; barrier 2.50 ± 0.02 eV; reaction energy 2.08 ± 0.02 eV  ([1,3] hydrogen shift)
5. C=NC(Cl)C(=C)C.N; barrier 3.39 ± 0.02 eV; reaction energy 0.83 ± 0.02 eV  (loss of ammonia)

* * *

# C[C@H]1NSN[C@@]1(C)O
1. CC(=O)C(C)NSN; barrier 1.88 ± 0.02 eV; reaction energy -0.02 ± 0.02 eV
2. CC1=NSNC1C.O; barrier 2.32 ± 0.02 eV; reaction energy 0.21 ± 0.03 eV  (loss of water)
3. CCNSNC(C)=O; barrier 3.22 ± 0.02 eV; reaction energy -0.44 ± 0.03 eV
4. C.CC1NSN=C1O; barrier 4.39 ± 0.02 eV; reaction energy 0.29 ± 0.03 eV  (loss of methane)

* * *

# CCC1=C(C)OCC1(C)F
1. CCC1=C(C)COC1(C)F; barrier 1.84 ± 0.03 eV; reaction energy -0.17 ± 0.03 eV  ([1,3] shift of a group)
2. C/C=C(\CC)C(C)(F)C=O; barrier 4.55 ± 0.09 eV; reaction energy 0.47 ± 0.03 eV

* * *

# C[Si](C)(C)C1CCO1
1. C=C[Si](C)(C)C.C=O; barrier 2.56 ± 0.02 eV; reaction energy 0.28 ± 0.02 eV  (retro-[2+2] cycloaddition)
2. C=C.C[Si](C)(C)C=O; barrier 2.84 ± 0.02 eV; reaction energy 0.43 ± 0.02 eV  (retro-[2+2] cycloaddition)
3. C[Si](C)(C)[C-]1CC=[O+]1.[H][H]; barrier 3.47 ± 0.03 eV; reaction energy 3.33 ± 0.03 eV  (loss of hydrogen)
4. C[Si](C)(C)/C=C/CO; barrier 3.77 ± 0.02 eV; reaction energy -0.62 ± 0.02 eV

* * *

# C=C(CC)C1=C(C)NO1
1. C=C(CC)C(=O)C(C)=N; barrier 0.85 ± 0.03 eV; reaction energy -2.48 ± 0.03 eV  (ring opening)
2. C=C1NO/C1=C(/C)CC; barrier 2.04 ± 0.03 eV; reaction energy 0.01 ± 0.03 eV  ([1,5] hydrogen shift)

* * *

# CCN(O)[C@](C)(N)[C@@H](C)O
1. C/C=N/[C@](C)(N)[C@@H](C)O.O; barrier 2.52 ± 0.03 eV; reaction energy -1.21 ± 0.03 eV  (loss of water)
2. C=C(C(C)O)N(O)CC.N; barrier 3.55 ± 0.03 eV; reaction energy 0.80 ± 0.03 eV  (loss of ammonia)
3. CC=O.CCN(O)C(C)N; barrier 3.97 ± 0.03 eV; reaction energy 0.60 ± 0.03 eV  (loss of acetaldehyde)
4. C.CCN(O)C(=N)C(C)O; barrier 4.21 ± 0.03 eV; reaction energy 0.36 ± 0.03 eV  (loss of methane)